Lowest calculated barriers found (gas phase, electronic energies; reactants and products apart; closed-shell steps only)

Start: O=C1CC(O)=C(F)[C@H]2C[C@@H]12

| product | reaction energy (kJ/mol) | barrier (kJ/mol) | kind |
|---|---|---|---|
| C=C(O)/C(F)=C\CC=C=O | +89 ± 3 | 187 ± 3 |  |
| O=C1C=CC=C(F)C(O)C1 | -7 ± 3 | 259 ± 3 |  |
| C=C(O)[C@@H]1C[C@@H]1C(F)=C=O | +167 ± 3 | 282 ± 3 |  |
| OC1=CC(O)=C(F)[C@H]2C[C@@H]12 | +29 ± 3 | 288 ± 3 | [1,3] hydrogen shift |
| O=C1C=C(O)C(F)=CCC1 | -33 ± 3 | 290 ± 3 |  |
| C=C1C=C(F)C(O)CC1=O | -24 ± 3 | 299 ± 9 |  |
| CC1C=C(F)C(=O)CC1=O | -66 ± 3 | 310 ± 9 |  |
| CC(=O)[C@@H]1C[C@@H]1C(F)=C=O | +111 ± 3 | 417 ± 3 |  |


Start: CC(O)C1=CCCO1

| product | reaction energy (kJ/mol) | barrier (kJ/mol) | kind |
|---|---|---|---|
| C[C@H]1O[C@@]12CCCO2 | +32 ± 1 | 250 ± 1 |  |
| C[C@H]1O[C@]12CCCO2 | +32 ± 1 | 250 ± 1 |  |
| CC(O)C1=C[CH-]C[OH+]1 | +296 ± 1 | 353 ± 1 | hydrogen shift |


Start: C1=NOOCO1.O=C(F)C1=CON1

| product | reaction energy (kJ/mol) | barrier (kJ/mol) | kind |
|---|---|---|---|
| FC1=C2NO[C@H]2N2OOCO[C@@H]2O1 | +44 ± 4 | 131 ± 4 | [4+2] cycloaddition |


Start: C[C@H]1C=NN[C@H](N=S)S1

| product | reaction energy (kJ/mol) | barrier (kJ/mol) | kind |
|---|---|---|---|
| CC1=CN2NC(NS2)S1 | -56 ± 9 | 96 ± 9 |  |
| C[C@H]1C=[N+]=N[C@H](N[S-])S1 | +66 ± 9 | 185 ± 9 | [1,3] hydrogen shift |
| C[C@H]1C=N[N-][C@H](N=[SH+])S1 | +133 ± 9 | 195 ± 10 | [1,4] hydrogen shift |
| CC1C=NN/C(=N/S)S1 | -121 ± 9 | 200 ± 9 | [1,3] hydrogen shift |


Start: COC1=CCC(C)CN1O

| product | reaction energy (kJ/mol) | barrier (kJ/mol) | kind |
|---|---|---|---|
| COC1=NC[C@H](C)C[C@@H]1O | -191 ± 3 | 180 ± 9 | [1,3] shift of a group |
| CO[C@]12CC[C@@H](C)CN1O2 | -8 ± 3 | 235 ± 3 |  |


Start: CC1=CC(C)(Cl)O1

| product | reaction energy (kJ/mol) | barrier (kJ/mol) | kind |
|---|---|---|---|
| CC(=O)/C=C(\C)Cl | -97 ± 2 | 103 ± 2 | ring opening |
| C=C1C=C(C)O1.Cl | +89 ± 2 | 213 ± 2 | loss of hydrogen chloride |